Computed reactions, easiest found (gas phase, no zero-point energy; reactants and products apart; closed-shell steps only)

# N=C1COCC1F

| product | reaction energy (kcal/mol) | barrier (kcal/mol) |
|---|---|---|
| F.N=C1C=COC1 | -0.4 ± 0.5 | 63.7 ± 0.5 |
| N=C1COC(F)C1 | -13.4 ± 0.5 | 73.5 ± 0.6 |
| NC1=C(F)COC1 | +2.5 ± 0.5 | 80.5 ± 0.5 |
| C=C(F)C(=N)CO | -0.5 ± 0.5 | 82.1 ± 0.5 |
| N#CCOCCF | +0.5 ± 0.5 | 95.4 ± 0.6 |
| COCC(F)C#N | +3.0 ± 0.5 | 98.4 ± 0.5 |

---

# CC(Cl)CN.NC1=[BH-]C=[NH+]1

| product | reaction energy (kcal/mol) | barrier (kcal/mol) |
|---|---|---|
| CC(Cl)C[NH2+]/[BH-]=C/N[C]N | -18.9 ± 0.7 | 22.5 ± 0.8 |
| NCC(Cl)C[BH-]1C[NH+]=C1N | -55.6 ± 0.7 | 40.7 ± 0.7 |

---

# COC(CN)CPC

| product | reaction energy (kcal/mol) | barrier (kcal/mol) |
|---|---|---|
| CO.CPC/C=C/N | +12.9 ± 0.6 | 72.3 ± 0.6 |
| C=C(CPC)OC.N | +12.6 ± 0.6 | 74.0 ± 0.6 |
| C=O.CPCCCN | +12.0 ± 0.6 | 89.5 ± 2.1 |
| COC(C)CNPC | -4.3 ± 0.6 | 102.8 ± 0.6 |
| C=N.COCCPC | +25.7 ± 0.6 | 107.8 ± 0.6 |

---

# N#CC(=S)C1COC=C1[SiH3]

| product | reaction energy (kcal/mol) | barrier (kcal/mol) |
|---|---|---|
| SC1=C=N[SiH2]C2=COCC12 | +4.4 ± 0.7 | 52.2 ± 0.7 |
| [SiH3]C1=CCOC1N=C=C=S | +40.4 ± 2.1 | 56.9 ± 2.1 |
| N=C=C1S[SiH2]C2=COCC12 | -11.6 ± 0.7 | 58.4 ± 0.7 |
| N#CC=S.[SiH3]c1ccoc1 | +11.6 ± 0.7 | 61.4 ± 0.7 |
| N=C=C=S.[SiH3]c1ccoc1 | +44.7 ± 2.1 | 62.9 ± 0.7 |
| C/C(C(=S)C#N)=C(/[SiH3])C=O | +3.6 ± 0.7 | 69.3 ± 0.7 |

---

# BrCC1=NC1.C#CC(O)CS

| product | reaction energy (kcal/mol) | barrier (kcal/mol) |
|---|---|---|
| OC(=C=CC1(CBr)CN1)CS | -39.2 ± 0.8 | 23.9 ± 0.8 |
| C#C[C@H](O)CS[C@@]1(CBr)CN1 | -27.4 ± 0.8 | 33.4 ± 0.8 |

---

# C=C(CSC)/C(=C/P)CO

| product | reaction energy (kcal/mol) | barrier (kcal/mol) |
|---|---|---|
| CSCC1=C(CO)C(P)C1 | +4.8 ± 0.7 | 40.9 ± 0.7 |
| C=C(C)/C(=C/P)CO.C=S | +27.3 ± 0.7 | 43.0 ± 0.7 |
| CSC/C(C)=C(/C=P)CO | -3.6 ± 0.7 | 59.5 ± 0.7 |

---

# C=CONC(=C)Cl

| product | reaction energy (kcal/mol) | barrier (kcal/mol) |
|---|---|---|
| N=C(Cl)CCC=O | -60.3 ± 0.5 | 16.2 ± 0.5 |
| C=C=NOC=C.Cl | +20.8 ± 0.5 | 49.2 ± 0.5 |

---

# C[C@H](O)[C@@](S)(CS)OS

| product | reaction energy (kcal/mol) | barrier (kcal/mol) |
|---|---|---|
| CC(O)C(=S)CS.OS | +15.7 ± 0.6 | 41.9 ± 0.6 |
| CC(O)/C(=C\S)OS.S | +22.7 ± 0.6 | 67.9 ± 0.7 |
| C=CC(S)(CS)OS.O | +17.7 ± 0.6 | 76.8 ± 0.6 |